Isomers by computed energy, kcal/mol (gas phase, electronic energies; best shapes found; machine-learned potential)

isomer,energy
C=C1CS/C(=N\C)[SiH2]1,0.0
C=C=CN(C)C([SiH3])=S,29.6 ± 0.6
C#CCS/C([SiH3])=N\C,40.5 ± 0.6
CNC1([SiH3])C=C=CS1,67.1 ± 2.1

isomer,energy
COC(=N)C(C)OC,0.0
C=CC(N)(CO)OC,8.4 ± 0.6
CO[C@]1(N)CO[C@H]1C,14.5 ± 0.6

isomer,energy
C=C1C#CC=C1CSC,0.0
CSCC1=C[C@H]2C3=C[C@@]132,17.3 ± 0.7
CSCC1=C2CC2=C=C1,25.3 ± 0.7

isomer,energy
C#C[C@@H]1C(C)=C(C)[C@@H]1NC=O,0.0
C=C=CC1(C)OCN=CC1=C,6.9 ± 0.8
C=C=CC1NCOC(=C)C1=C,14.3 ± 0.8
C=C1[C@H]2[C@@H]3C(=C)[C@@]2(C)OCN13,21.9 ± 0.8
C#C[C@H]1[C@H]2NCO[C@]1(C)C2=C,24.3 ± 0.8
C#C[C@@H]1C(=C)C(=C)[C@@H]1NCO,33.0 ± 0.8